Isomers by computed energy, kcal/mol (gas phase, no zero-point energy; best shapes found; from a machine-learned potential, ±0.6 kcal/mol)

C[C@H]1CO[C@H]2O[Si@]21C  0.0
C=C1CO[C@@H](O)[Si@H]1C  9.3
C[Si@@H]1[C@H]2OC[C@]1(C)O2  24.6
C/[SiH]=C/OCC(C)=O  38.5
C[Si]1=COC1(C)CO  50.0